Computed activation energies (gas phase, electronic energies; ±1 kcal/mol)

**[BH3-]O[N+](=O)/C=C/c1ccc(OC)cc1**
* BO/[N+]([O-])=C\Cc1ccc(OC)cc1, activation energy 18.0 kcal/mol